[R]C1CCC1: calculated barriers for 10 substituents R (electronic energies, gas phase; closed-shell steps only; lowest routes found; from a machine-learned potential)

R = isopropyl: CC(C)C1CCC1 → C=CCCC(C)C

barrier, reaction energy (kcal/mol)
R = 4-chlorophenyl, 70.6 ± 0.8, -3.1 ± 0.8
R = cyclopropyl, 75.6 ± 0.3, -3.1 ± 0.3
R = chloromethyl, 76.3 ± 2.0, -3.5 ± 0.4
R = 2-oxopropyl, 77.6 ± 2.0, -3.6 ± 0.3
R = fluoromethyl, 77.7 ± 2.0, -3.9 ± 0.4
R = isopropyl, 78.0 ± 2.0, -2.5 ± 0.3
R = trifluoromethoxy, 78.4 ± 0.7, -0.9 ± 0.6
R = aminomethyl, 78.5 ± 2.0, -3.3 ± 0.4
R = fluoro, 79.1 ± 0.3, -0.5 ± 0.3
R = trifluoromethyl, 79.4 ± 2.1, -3.1 ± 0.6